Easiest reactions found, calculated (electronic energies, gas phase; products apart; machine-learned potential, ±0.8 kcal/mol)

reaction, barrier, reaction energy (kcal/mol)
C[C@H]1C(=O)[C@H](C=O)BC=C1Cl>>CC1C(=O)/C(=C/O)BC=C1Cl  42.9  -6.4
C[C@H]1C(=O)[C@H](C=O)BC=C1Cl>>CC1=C(Cl)[C@@H]2B[C@@H](CO2)C1=O  43.5  12.3
C[C@H]1C(=O)[C@H](C=O)BC=C1Cl>>CC1C(Cl)=CBC(C=O)=C1O  51.8  -15.4
C[C@H]1C(=O)[C@H](C=O)BC=C1Cl>>CC1=C(O)C(C=O)BC=C1Cl  61.6  -1.5
C[C@H]1C(=O)[C@H](C=O)BC=C1Cl>>CC/C(Cl)=C\BC(=C=O)C=O  76.5  4.7
C[C@H]1C(=O)[C@H](C=O)BC=C1Cl>>CC1=C=CBC(C=O)C1=O.Cl  81.2  53.9